Calculated start, saddle point and product (gas phase, no zero-point energy; ±2 kJ/mol)

CCC1COCC1=O → C=C.OC1=CCOC1 (loss of ethylene)

18
reactant, positions in Å
C -1.5 1.1 -1.3
C -1.0 -0.2 -0.8
C -0.3 -0.1 0.6
C 0.2 -1.4 1.1
O 1.5 -1.6 0.5
C 2.1 -0.3 0.5
C 1.0 0.7 0.4
O 1.2 1.9 0.3
H -0.7 1.8 -1.4
H -2.0 0.9 -2.3
H -2.3 1.5 -0.6
H -0.3 -0.7 -1.5
H -1.8 -0.9 -0.6
H -0.9 0.5 1.3
H 0.3 -1.4 2.2
H -0.4 -2.2 0.9
H 2.7 -0.2 1.4
H 2.8 -0.3 -0.4

18
transition state, 261 kJ/mol above the reactant
C -1.2 1.1 -1.5
C -1.2 -0.2 -0.9
C -0.3 -0.1 1.1
C 0.3 -1.5 1.3
O 1.5 -1.6 0.6
C 1.9 -0.3 0.2
C 0.8 0.6 0.6
O 0.6 1.8 0.1
H -0.3 1.7 -0.7
H -0.6 1.2 -2.4
H -2.1 1.7 -1.4
H -0.6 -1.0 -1.2
H -2.1 -0.5 -0.3
H -1.1 0.3 1.6
H 0.4 -1.7 2.4
H -0.4 -2.3 1.0
H 2.8 0.0 0.8
H 2.2 -0.3 -0.8

18
product, 145 kJ/mol relative to the reactant
C -2.0 2.2 -1.6
C -2.3 0.9 -1.3
C 0.1 -0.9 0.9
C 0.8 -2.0 1.7
O 2.2 -1.8 1.4
C 2.4 -0.7 0.5
C 1.0 -0.2 0.3
O 0.9 0.9 -0.6
H 0.0 1.1 -0.7
H -1.4 2.4 -2.5
H -2.3 3.0 -1.0
H -2.0 0.1 -1.9
H -2.9 0.7 -0.4
H -1.0 -0.7 0.9
H 0.6 -1.9 2.7
H 0.5 -3.0 1.3
H 3.0 0.1 1.0
H 2.9 -1.0 -0.4

Bond lengths, start to saddle to product (Å; atoms in order): C1–H9 1.09, 1.41, 2.42; C2–C3 1.53, 2.18, 3.74; O8–H9 2.55, 1.19, 0.96


CC(C)(ON)C(O)C=N → CC(C)(ON)[C@H]1O[C@@H]1N

21
reactant, positions in Å
C 1.0 -1.4 0.8
C 0.4 -0.2 0.1
C 0.4 1.0 1.1
O 1.0 0.1 -1.1
N 2.4 0.4 -0.9
C -1.0 -0.6 -0.3
O -1.8 -1.0 0.8
C -1.7 0.6 -1.0
N -2.8 1.0 -0.6
H 0.5 -1.7 1.7
H 1.1 -2.3 0.1
H 2.1 -1.2 1.1
H -0.0 1.9 0.6
H 1.4 1.2 1.4
H -0.2 0.8 1.9
H 2.5 1.3 -1.4
H 2.9 -0.3 -1.5
H -0.9 -1.4 -1.0
H -2.6 -0.4 0.8
H -1.2 1.0 -1.9
H -3.2 1.8 -1.2

21
transition state, 189 kJ/mol above the reactant
C 1.2 -1.4 0.8
C 0.5 -0.2 0.2
C 0.7 1.0 1.1
O 0.9 0.1 -1.1
N 2.4 0.3 -1.2
C -1.0 -0.5 0.0
O -1.7 -0.6 1.1
C -1.7 0.6 -0.7
N -3.0 0.6 -0.9
H 0.7 -1.7 1.7
H 1.1 -2.3 0.1
H 2.2 -1.2 1.0
H 0.3 1.9 0.6
H 1.8 1.2 1.3
H 0.2 0.9 2.0
H 2.5 1.2 -1.7
H 2.7 -0.4 -1.8
H -1.0 -1.4 -0.6
H -3.4 -0.2 -0.4
H -1.2 1.5 -1.1
H -3.5 1.3 -1.2

21
product, 58 kJ/mol relative to the reactant
C 1.1 -1.3 0.9
C 0.6 -0.2 0.1
C 0.9 1.2 0.7
O 1.1 -0.2 -1.3
N 2.5 -0.0 -1.2
C -0.9 -0.4 -0.2
O -1.8 -0.3 1.0
C -1.9 0.6 -0.1
N -3.1 0.6 -0.9
H 0.6 -1.3 1.9
H 0.9 -2.3 0.4
H 2.2 -1.2 1.1
H 0.6 2.0 0.1
H 1.9 1.2 1.0
H 0.3 1.3 1.7
H 2.7 0.8 -1.8
H 2.8 -0.9 -1.8
H -1.1 -1.3 -0.8
H -3.3 -0.4 -1.1
H -1.7 1.7 0.1
H -3.9 1.0 -0.4

Changing bonds at start, saddle and product (Å; atoms numbered as listed): O7–H19 0.97, 2.29, 2.64; O7–C8 2.39, 2.22, 1.45; N9–H19 1.98, 1.02, 1.01